Isomers, calculated energies in kJ/mol (gas phase, electronic energies; best shapes found)

N=C1CCC(c2cccs2)N1  0
N#CCCC(N)c1cccs1  24 ± 3
N[C@H]1CC=C=N[C@H]2C=CS[C@H]12  230 ± 3

C=C(C=O)CCSC  0
C[C@@]12CS[C@@H](C1)[C@H]2O  6 ± 2
C=C1C[C@H](SC)[C@H]1O  70 ± 2

S/N=C1/C=CCCC1  0
S=NC1C=CCCC1  103 ± 9
SN1[C@H]2C=CCC[C@H]21  111 ± 9
C=CC/C=C\C=N\S  116 ± 9

O[C@H]1CC[C@@H]1Cl  0
OCC/C=C\Cl  6 ± 2
O[C@H]1C[C@@H]1CCl  30 ± 2

CC(=O)CC(N)Cl  0
CC(=O)C(N)CCl  23 ± 2
C/C(O)=C(\N)CCl  65 ± 2
C=C(O)C(N)CCl  72 ± 2
C[C@]1(O)N[C@H]1CCl  109 ± 2
C[C@]1(O)[C@@H](N)[C@@H]1Cl  113 ± 2
C[C@]1(O)N[C@@H]1CCl  114 ± 2
CC(=O)C([NH3+])[CH-]Cl  266 ± 2

C#C[C@H]1C[C@@H]1C(C)=O  0
CC1=CCC=C=CO1  58 ± 1
C=C1[C@H]2[C@@H]1[C@@H]2C(C)=O  59 ± 1

C=C1[C@H](C(C)=O)NB(O)[C@H]1O  0
C[C@@]12CC(=O)[C@@H]1NB(O)[C@H]2O  9 ± 3
C=C1/C(=C(/C)O)NB(O)C1O  29 ± 3
C=CC(NB(O)C=O)C(C)=O  40 ± 3
C[C@]1(O)CC2=C(O)B(O)N[C@H]21  55 ± 3

C[C@H]1CN[C@@H](C=O)C1  0
C=C1C[C@H](N)[C@@H](O)C1  10 ± 2
C=C(C)CC(N)C=O  45 ± 2
CC1(C)CC(C=O)N1  57 ± 2
C=C(C)C/C(N)=C\O  65 ± 2
C=C(C)C[C@H]1N[C@H]1O  115 ± 2

CC(=O)C(N)CS  0
C[C@]1(O)SC[C@H]1N  25 ± 2
C=C(O)C(N)CS  37 ± 2
C/C(O)=C(\N)CS  43 ± 2
C[C@]1(O)N[C@H]1CS  85 ± 2

C=C(C)c1cccs1  0
C/C=C/c1cccs1  1 ± 2
C=CCc1cccs1  25 ± 2
c1csc(C2CC2)c1  46 ± 2
C=C/C=C1\CC=CS1  82 ± 2
C1=CC(=C2CC2)SC1  151 ± 2
C1=C[C@@]2(SC1)[C@H]1C[C@H]12  211 ± 2
C1=CC2CCC=C1S2  218 ± 2
C=C=CC(=S)C1CC1  218 ± 2
S=CC=C=CC1CC1  239 ± 2
S/C=C\C=C=C1CC1  289 ± 2